Isomers by computed energy, kJ/mol (gas phase, no zero-point energy; best shapes found; ±2 kJ/mol)

C=C/C(Cl)=N\C(N)=O < NC1=N[C@]2(Cl)C[C@@H]2O1 < NC(=O)/N=C1/CC1Cl < N=C=N[C@]1(Cl)C[C@@H]1O
0, 75, 107, 158

CN(C)C(=O)CCCl < CN(C)/C(O)=C/CCl < C[NH+](C)/C([O-])=C/CCl
0, 88, 148

O=C(Cl)/C=C(/Cl)CBr < O=C(Cl)/C=C(/Br)CCl < ClC1=CC(Cl)(Br)OC1 ≈ ClC1(Cl)C=C(Br)CO1 < ClC1=CC(Cl)(Br)CO1 < ClC1=C[C@H](Cl)[C@H](Br)O1
0, 9, 50, 50, 53, 56

CCCOC(=O)N(C)C < CN(C)C(=O)CCCO < CN(C)C1(O)CCCO1 < C/N=C(\CCCO)OC < C[NH+](C)/C([O-])=C/CCO
0, 26, 68, 108, 178